Calculated reaction energies (gas phase, electronic energies; reactants and products apart; closed-shell steps only; ±0.6 kcal/mol)

{
 "reactant": "C=C1CCC(=O)CC1CC",
 "reactions_kcal_mol": [
  {
   "product": "C=C1CC/C(=C\\CC)CO1",
   "reaction_energy": 23,
   "type": "[3,3] sigmatropic shift"
  },
  {
   "product": "C=C1CC=C(O)CC1CC",
   "reaction_energy": 10,
   "type": "[1,3] hydrogen shift"
  },
  {
   "product": "C=CC(=O)CC(C=C)CC",
   "reaction_energy": 24
  },
  {
   "product": "C=CC(=C)C(CC)CC=O",
   "reaction_energy": 24
  },
  {
   "product": "C=C1C=CC(=O)CC1.CC",
   "reaction_energy": 16,
   "type": "loss of ethane"
  }
 ]
}

{
 "reactant": "CCOC(F)(F)N(C)C",
 "reactions_kcal_mol": [
  {
   "product": "C=C.CN(C)C(O)(F)F",
   "reaction_energy": 18,
   "type": "loss of ethylene"
  },
  {
   "product": "CC=O.CN(C)C(F)F",
   "reaction_energy": 16,
   "type": "loss of acetaldehyde"
  },
  {
   "product": "CCO/C(F)=N/C.CF",
   "reaction_energy": 23,
   "type": "loss of fluoromethane"
  },
  {
   "product": "CCOC.CN=C(F)F",
   "reaction_energy": 30
  }
 ]
}

{
 "reactant": "NC(=O)CC(N)=S",
 "reactions_kcal_mol": [
  {
   "product": "N=C(S)CC(N)=O",
   "reaction_energy": 13,
   "type": "[1,3] hydrogen shift"
  },
  {
   "product": "N=C(O)CC(N)=S",
   "reaction_energy": 14,
   "type": "[1,3] hydrogen shift"
  },
  {
   "product": "NC(=O)/C=C(\\N)S",
   "reaction_energy": 10,
   "type": "[1,3] hydrogen shift"
  },
  {
   "product": "C=C(N)S.N=C=O",
   "reaction_energy": 35,
   "type": "loss of isocyanic acid"
  },
  {
   "product": "C=C(N)O.N=C=S",
   "reaction_energy": 42
  },
  {
   "product": "NC(=S)/C=C(/N)O",
   "reaction_energy": 18,
   "type": "[1,3] hydrogen shift"
  },
  {
   "product": "CC(N)=S.N=C=O",
   "reaction_energy": 19,
   "type": "loss of isocyanic acid"
  }
 ]
}

{
 "reactant": "C=C=N[C@@H](C)C(=O)[C@H](C)O",
 "reactions_kcal_mol": [
  {
   "product": "C=CC(=O)C(C)O.CC#N",
   "reaction_energy": -8
  },
  {
   "product": "C/C=C(\\OCC#N)C(C)O",
   "reaction_energy": -2,
   "type": "[3,3] sigmatropic shift"
  }
 ]
}

{
 "reactant": "C=C=C(Br)CN.O=C1CN=C1F",
 "reactions_kcal_mol": [
  {
   "product": "C#C[C@@](Br)(CN)[C@@]1(F)NCC1=O",
   "reaction_energy": -19,
   "type": "addition"
  },
  {
   "product": "C#C[C@@](Br)(CN)[C@@]1(O)CN=C1F",
   "reaction_energy": -13,
   "type": "addition"
  },
  {
   "product": "NC/C(Br)=C1/CC(F)=NCC1=O",
   "reaction_energy": -69
  }
 ]
}

{
 "reactant": "CCC(S)(Br)OCCCl",
 "reactions_kcal_mol": [
  {
   "product": "Br.CCC(=S)OCCCl",
   "reaction_energy": 4,
   "type": "loss of hydrogen bromide"
  },
  {
   "product": "CCC(=S)Br.OCCCl",
   "reaction_energy": 12
  },
  {
   "product": "CCC(=O)S.ClCCBr",
   "reaction_energy": -5
  },
  {
   "product": "C/C=C(\\Br)OCCCl.S",
   "reaction_energy": 22,
   "type": "loss of hydrogen sulfide"
  },
  {
   "product": "C/C=C(/Br)OCCCl.S",
   "reaction_energy": 22,
   "type": "loss of hydrogen sulfide"
  },
  {
   "product": "C=COC(S)(Br)CC.Cl",
   "reaction_energy": 19,
   "type": "loss of hydrogen chloride"
  }
 ]
}